Loss of hydrogen chloride: 7 computed examples (gas phase, no zero-point energy; products apart; closed-shell steps only; from a machine-learned potential, ±0.7 kcal/mol)

(barrier, reaction energy; kcal/mol)
- CC[C@](O)([C@@H](C)OC)[C@H](N)Cl → CC[C@@](O)(C=N)[C@@H](C)OC.Cl: 16.9, 16.0
- CCCC(C)OC(=O)CCCl → C=CC(=O)OC(C)CCC.Cl: 60.3, 18.2
- CC(=O)CC(C)OC(=O)CCCl → C=CC(=O)OC(C)CC(C)=O.Cl: 61.3, 18.6
- O/C(CCS)=C(\O)C(O)Cl → Cl.O=C/C(O)=C(/O)CCS: 18.4, 1.8
- C[C@H]1N=C(F)S[C@@]1(C)Cl → C=C1SC(F)=NC1C.Cl: 44.0, 16.5
- C[C@H]1CC[C@@H](Cl)S1 → CC1CC=CS1.Cl: 40.6, 17.0
- FC1(Cl)NCS1 → Cl.FC1=NCS1: 26.7, 8.4